Computed reactant, transition state and product (gas phase, electronic energies; ±2 kJ/mol)

[O-]NCc1ccco1 → ONCc1[c-]cco1 ([1,5] hydrogen shift)

14
reactant, positions in Å
C -0.553 -0.832 -1.302
N -1.607 -1.684 -0.765
O -1.029 -2.551 0.204
C 0.137 0.021 -0.285
C 0.377 -0.135 1.042
C 1.022 1.068 1.481
C 1.137 1.864 0.388
O 0.602 1.250 -0.703
H 0.168 -1.497 -1.782
H -0.974 -0.168 -2.069
H -2.227 -1.050 -0.249
H 0.092 -1.035 1.563
H 1.361 1.310 2.475
H 1.550 2.842 0.223

14
transition state, 44 kJ/mol above the reactant
C -0.555 -0.805 -1.286
N -1.506 -1.676 -0.577
O -0.826 -2.340 0.494
C 0.142 0.103 -0.329
C 0.308 -0.138 0.997
C 0.996 1.051 1.454
C 1.193 1.868 0.383
O 0.673 1.313 -0.752
H 0.152 -1.456 -1.807
H -1.111 -0.236 -2.038
H -2.147 -1.030 -0.110
H -0.242 -1.360 1.078
H 1.320 1.280 2.459
H 1.660 2.830 0.257

14
product, 22 kJ/mol relative to the reactant
C -0.555 -0.760 -1.237
N -1.489 -1.694 -0.602
O -0.760 -2.492 0.340
C 0.116 0.126 -0.235
C 0.232 -0.030 1.112
C 0.967 1.180 1.466
C 1.224 1.906 0.345
O 0.710 1.286 -0.755
H 0.159 -1.359 -1.807
H -1.134 -0.168 -1.954
H -2.080 -1.111 -0.009
H -0.341 -1.798 0.936
H 1.279 1.478 2.458
H 1.728 2.840 0.160

Bond lengths, start to saddle to product (Å; atoms in order): C5–H12 1.08, 1.34, 1.87; O3–H12 2.32, 1.28, 1.01